[4+2] cycloaddition, calculated (gas phase, electronic energies; relative to separate molecules)

(reaction energy, barrier; kcal/mol)
BrC1C=CS1.N/C(F)=C/C=S → N[C@@]1(F)C=CS[C@H]2[C@H](Br)S[C@H]21: -44 ± 1, 17 ± 1
C=CCC=C=O.NC#CC(=O)S → C=CC/C=C1/OC(N)=C=C(S)O1: 0 ± 1, 26 ± 1
Brc1ccncn1.O/C(Cl)=C(/F)Br → O[C@@]1(Cl)N2C=C[C@](Br)(N=C2)[C@@]1(F)Br: +5 ± 1, 42 ± 1
C#C/C(C)=C\F.FC1=C(Br)C1 → CC1=C=C[C@@]2(F)C[C@@]2(Br)[C@H]1F: -53 ± 1, 20 ± 1
CO/C=C/N=S.FC(Cl)=C1CC1 → CO[C@@H]1C=NSC2(CC2)[C@@]1(F)Cl: -65 ± 2, 8 ± 2
Brc1ccncn1.O/C(Cl)=C(/F)Br → O[C@@]1(Cl)[C@H]2C=N[C@H](N=C2Br)[C@@]1(F)Br: -15 ± 1, 30 ± 1
C#CC1(C)CN1.C=C/C=C/CO → C[C@@]1(C2=C[C@H](CO)C=CC2)CN1: -59 ± 1, 24 ± 1
Brc1ccncn1.O/C(Cl)=C(/F)Br → O[C@@]1(Cl)N2C=N[C@H](C=C2Br)[C@@]1(F)Br: +2 ± 1, 37 ± 1
C#C/C(Br)=C/O.O/C=C\Cl → O[C@@H]1[C@H](Cl)C=C=C(Br)[C@H]1O: -10 ± 1, 34 ± 1
C=C=C1CSC1.C=CC1=CCN1 → C=C1CC=C2NCC2C12CSC2: -60 ± 1, 22 ± 1
C#C/C=C/C=C.NSN1C=CC1 → C=C[C@@H]1C=C=C[C@H]2[C@@H]1CN2SN: -23 ± 1, 30 ± 1
C1=NCN[SiH2]1.Fn1cccc1 → FN1[C@@H]2C=C[C@H]1N1CN[SiH2][C@@H]21: -7 ± 1, 22 ± 1